COC(=O)c1ccco1 with 8 partners: lowest calculated barriers found (gas phase, electronic energies; reactants and products apart; closed-shell steps only; from a machine-learned potential, ±0.6 kcal/mol)

isoprene: C=C[C@]1(C)C[C@]2(C(=O)OC)C=C[C@H]1O2, barrier 27 kcal/mol, ΔE -6 kcal/mol
silane: COC(=O)C1([SiH3])C=CCO1, barrier 39 kcal/mol, ΔE -4 kcal/mol
boron trifluoride: CF.O=C(OB(F)F)c1ccco1, barrier 55 kcal/mol, ΔE 15 kcal/mol
methyl vinyl ether: COC(=O)[C@]12C=C[C@H](C[C@@H]1OC)O2, barrier 28 kcal/mol, ΔE -6 kcal/mol
formic acid: COC(O)(OC=O)c1ccco1, barrier 18 kcal/mol, ΔE 9 kcal/mol
pyrrole: COC(=O)[C@]12C=C[C@H](O1)[C@@H]1NC=C[C@@H]12, barrier 34 kcal/mol, ΔE 12 kcal/mol
1,3-butadiene: C=C[C@H]1C[C@@]2(C(=O)OC)C=C[C@@H]1O2, barrier 24 kcal/mol, ΔE -7 kcal/mol
phosphine: COC(=O)C1(P)C=CCO1, barrier 44 kcal/mol, ΔE 1 kcal/mol